[1,5] hydrogen shift, calculated reaction energy (gas phase, electronic energies; closed-shell steps only; from a machine-learned potential)

reaction energy in kJ/mol
O=C=C(Cl)C1=C(S)CS[NH+]=[BH-]1 | O=C/C(Cl)=C1/BNSCC1=S | -20 ± 3
C/C(O)=N/C=O | CC(=O)/N=C\O | 0 ± 2
CC1=CCC(CO)=C1 | CC1=CC(CO)=CC1 | 1 ± 1
C/C=N\C(=N)SN | C=C/N=C(\N)SN | 1 ± 2
[BH3-][O+](C)Cc1ccc(C)cc1 | [BH3-][O+](C)CC1=CCC(C)=C=C1 | 321 ± 3
O=C1[C@@H](O)CC[C@H]1c1ccco1 | O=C1/C(=C2\C=CCO2)CCC1O | 15 ± 2